Calculated reactions, lowest barriers found (gas phase, electronic energies; reactants and products apart; closed-shell steps only)

# C/C(F)=C(\C)S.N=C1C=NCO1
1. CC(=S)[C@](C)(F)[C@H]1NCOC1=N; barrier 63 ± 4 kJ/mol, ΔE -58 ± 4 kJ/mol
2. C/C(F)=C(\C)SC1NCOC1=N; barrier 134 ± 9 kJ/mol, ΔE -43 ± 4 kJ/mol
3. C[C@H](S)[C@@](C)(F)[C@@H]1N=COC1=N; barrier 167 ± 4 kJ/mol, ΔE -114 ± 4 kJ/mol
4. CC(=S)[C@](C)(F)N[C@@H]1C=NCO1; barrier 187 ± 4 kJ/mol, ΔE -41 ± 4 kJ/mol


# C1=C2CNCN2CC1
1. [CH-]1CCC2=[N+]1CNC2; barrier 261 ± 2 kJ/mol, ΔE 136 ± 2 kJ/mol
2. C=NCC1=NCCC1; barrier 265 ± 2 kJ/mol, ΔE 2 ± 2 kJ/mol
3. C=NCN1C=CCC1; barrier 419 ± 9 kJ/mol, ΔE 56 ± 2 kJ/mol


# CC1(Cl)CC=C1C=O
1. C=C/C(C=O)=C(\C)Cl; barrier 144 ± 2 kJ/mol, ΔE -25 ± 2 kJ/mol
2. C=C1CC=C1C=O.Cl; barrier 227 ± 2 kJ/mol, ΔE 86 ± 2 kJ/mol
3. CC1=CC=C1C=O.Cl; barrier 262 ± 2 kJ/mol, ΔE 202 ± 2 kJ/mol
4. C[C@]1(Cl)C[C@H]2OC=C21; barrier 267 ± 2 kJ/mol, ΔE 193 ± 2 kJ/mol
5. CC1(Cl)C=C/C1=C/O; barrier 342 ± 2 kJ/mol, ΔE 38 ± 2 kJ/mol


# C[C@H]1C=C[C@@H](F)[C@H](Cl)[C@H]1S
1. C[C@@H]1[C@@H]2S[C@H]1C[C@@H](F)[C@@H]2Cl; barrier 235 ± 9 kJ/mol, ΔE 6 ± 3 kJ/mol
2. C[C@H]1C[C@H]2S[C@@H]1[C@@H](Cl)[C@@H]2F; barrier 241 ± 9 kJ/mol, ΔE -53 ± 3 kJ/mol
3. C[C@H]1C=CC=C(Cl)[C@H]1S.F; barrier 261 ± 3 kJ/mol, ΔE 41 ± 3 kJ/mol
4. C[C@H]1C=C[C@@H](F)C=C1S.Cl; barrier 270 ± 3 kJ/mol, ΔE 60 ± 3 kJ/mol
5. C/C=C/C=C/F.S/C=C/Cl; barrier 276 ± 3 kJ/mol, ΔE 188 ± 3 kJ/mol
6. C[C@H]1C=CC(F)=C[C@H]1S.Cl; barrier 277 ± 3 kJ/mol, ΔE 61 ± 3 kJ/mol
7. F[C@@H]1C[C@@H]2C[C@@H]2[C@H](S)[C@H]1Cl; barrier 357 ± 9 kJ/mol, ΔE 33 ± 3 kJ/mol
8. C[C@H]1C=C=C[C@H](Cl)[C@H]1S.F; barrier 372 ± 3 kJ/mol, ΔE 226 ± 3 kJ/mol


# OP1C(=C(Cl)Cl)CC1CF
1. C=CCC(=C(Cl)Cl)P(O)F; barrier 221 ± 3 kJ/mol, ΔE -111 ± 3 kJ/mol
2. O/P=C(/C/C=C/F)C(Cl)Cl; barrier 239 ± 3 kJ/mol, ΔE 22 ± 3 kJ/mol
3. O=PC(CF)CC=C(Cl)Cl; barrier 241 ± 3 kJ/mol, ΔE 13 ± 3 kJ/mol
4. C=C(C(Cl)Cl)P(O)/C=C/F; barrier 266 ± 9 kJ/mol, ΔE 21 ± 3 kJ/mol
5. O=PC(CCCF)=C(Cl)Cl; barrier 274 ± 3 kJ/mol, ΔE -12 ± 3 kJ/mol
6. OP1C(Cl)=C(Cl)CC1CF; barrier 315 ± 3 kJ/mol, ΔE -84 ± 3 kJ/mol


# C=CC#CC(C)=S
1. CC1=C=C=CCS1; barrier 165 ± 2 kJ/mol, ΔE 125 ± 2 kJ/mol
2. C=C=C=C=C(C)S; barrier 245 ± 2 kJ/mol, ΔE 84 ± 2 kJ/mol
3. C=C1SC1=C=CC; barrier 310 ± 2 kJ/mol, ΔE 74 ± 2 kJ/mol
4. CC(S)=C=C1C=C1; barrier 325 ± 2 kJ/mol, ΔE 181 ± 2 kJ/mol